Easiest reactions found, calculated (gas phase, electronic energies; products apart, ions in contact; closed-shell steps only)

From CC1=CC(C)(C(C)(C)F)C1

| product | barrier (kcal/mol) | reaction energy (kcal/mol) |
|---|---|---|
| C=C(C)/C=C(/C)C(C)(C)F | 38 ± 1 | -3 ± 1 |
| C=C(C)/C=C(\C)C(C)(C)F | 39 ± 1 | -6 ± 1 |
| C=C(C)F.CC1=CC(C)C1 | 67 ± 1 | +28 ± 1 |


From CC(C)=C(C)/C=C\F

| product | barrier (kcal/mol) | reaction energy (kcal/mol) |
|---|---|---|
| C=C(C)/C(C)=C\CF | 41 ± 1 | 0 ± 1 |
| CC1=CC(F)C1(C)C | 51 ± 1 | +2 ± 1 |
| C[C@H]1C[C@@]1(C)/C=C\F | 74 ± 1 | +9 ± 1 |


From C#C[C@](C)(SC)[C@H](C)N

| product | barrier (kcal/mol) | reaction energy (kcal/mol) |
|---|---|---|
| C=C=C(C)C(C)N.C=S | 42 ± 1 | +25 ± 1 |
| C=C=C(C)SC.CC=N | 48 ± 1 | +16 ± 1 |
| C=C=C(C)SC.C=CN | 56 ± 1 | +19 ± 1 |
| C=C1N[C@@H](C)[C@@]1(C)SC | 74 ± 1 | -10 ± 1 |
| CC1NC[C-]2[S+](C)C21C | 79 ± 2 | +26 ± 1 |
| CS[C@@]1(C)C=CN[C@H]1C | 84 ± 1 | -29 ± 1 |
| C#CC(C)SC.CC=N | 97 ± 1 | +20 ± 1 |


From C=C/C(=C\NCC)OC

| product | barrier (kcal/mol) | reaction energy (kcal/mol) |
|---|---|---|
| C/C=C(\C=N\CC)OC | 30 ± 1 | -6 ± 1 |
| C/C=[NH+]/[CH-]/C(=C\C)OC | 36 ± 1 | +20 ± 1 |


From CCC1C/C1=C\C(C)=O

| product | barrier (kcal/mol) | reaction energy (kcal/mol) |
|---|---|---|
| CC/C=C1\C=C(C)OC1 | 34 ± 1 | -18 ± 1 |
| CCC1C=C1/C=C(/C)O | 45 ± 1 | +19 ± 1 |
| C.CCC1C=C1C=C=O | 97 ± 1 | +39 ± 1 |


From C=C(CF)C(NC)SC

| product | barrier (kcal/mol) | reaction energy (kcal/mol) |
|---|---|---|
| C=S.CN/C=C(\C)CF | 36 ± 1 | +22 ± 1 |
| C=C(/C=N/C)CF.CS | 45 ± 1 | +12 ± 1 |
| CN/C=C(/CF)CSC | 45 ± 1 | -6 ± 1 |
| C=N.CS/C=C(/C)CF | 56 ± 1 | +15 ± 1 |
| C=C1CN(C)C1SC.F | 64 ± 1 | +17 ± 1 |
| CN[C@H]1SCC[C@H]1CF | 89 ± 1 | -20 ± 1 |
| CS[C@H]1NC[C@@]1(C)CF | 100 ± 1 | 0 ± 1 |


From CN[C@H](Cl)[C@@H](S)SS

| product | barrier (kcal/mol) | reaction energy (kcal/mol) |
|---|---|---|
| C/N=C/C(S)SS.Cl | 26 ± 1 | +16 ± 1 |
| C/[NH+]=C/C(S)SS.[Cl-] | 26 ± 1 | +9 ± 1 |
| CNC(Cl)C=S.SS | 45 ± 1 | +29 ± 1 |
| CNCCl.S=CSS | 86 ± 1 | +20 ± 1 |


From CNC(C)(C)C(O)CO

| product | barrier (kcal/mol) | reaction energy (kcal/mol) |
|---|---|---|
| CNC(C)(C)CC=O.O | 77 ± 1 | +6 ± 1 |
| CNC(C)(C)/C=C/O.O | 81 ± 1 | +14 ± 1 |
| C.C/N=C(\C)C(O)CO | 83 ± 2 | +11 ± 1 |
| C.C/N=C(/C)C(O)CO | 110 ± 1 | +18 ± 1 |